Calculated reaction energies (electronic energies, gas phase; reactants and products apart; closed-shell steps only; from a machine-learned potential)

C=CO.N#CO
→ CC(O)N=C=O: ΔE -188 ± 2 kJ/mol  (addition)
→ N=C(O)CC=O: ΔE -152 ± 2 kJ/mol  (addition)
→ C=COC(=N)O: ΔE -110 ± 2 kJ/mol  (addition)


N#CO.O
→ N=C=O.O: ΔE -103 ± 1 kJ/mol
→ N=C(O)O: ΔE -114 ± 1 kJ/mol  (addition)


COCC#N.O
→ COCC(=N)O: ΔE -52 ± 2 kJ/mol  (addition)
→ CO.N#CCO: ΔE +22 ± 2 kJ/mol
→ COC[C]NO: ΔE +270 ± 2 kJ/mol  (addition)
→ COC/C=N/O: ΔE +125 ± 2 kJ/mol  (addition)


C#N.O
→ N=CO: ΔE -46 ± 1 kJ/mol  (addition)
→ C=NO: ΔE +122 ± 1 kJ/mol  (addition)
→ N#CO.[H][H]: ΔE +112 ± 1 kJ/mol


CC(=O)OC#N.O
→ CC(=O)O.N#CO: ΔE -25 ± 2 kJ/mol
→ CC(O)(O)OC#N: ΔE -22 ± 2 kJ/mol  (addition)
→ CC(=O)OC(=N)O: ΔE -109 ± 2 kJ/mol  (addition)


N#CCl.O
→ N=C(O)Cl: ΔE -81 ± 1 kJ/mol  (addition)
→ Cl.N#CO: ΔE +4 ± 1 kJ/mol
→ ON[C]Cl: ΔE +223 ± 1 kJ/mol  (addition)